Calculated barriers (gas phase, electronic energies; relative to separate molecules; machine-learned potential)

reactant: CC(F)N(N)O.CC1(N=S)NO1
product: C[C@H](F)N(O)NSN[C@]1(C)NO1
barrier: 22.7 ± 2.2 kcal/mol

---

reactant: FC[SiH2]Cl
product: F[SiH2]CCl
barrier: 41.5 ± 0.3 kcal/mol

reactant: FC[SiH2]Cl
product: C[SiH](F)Cl
barrier: 53.0 ± 0.3 kcal/mol

reactant: FC[SiH2]Cl
product: C=[SiH]Cl.F
barrier: 75.0 ± 0.3 kcal/mol

reactant: FC[SiH2]Cl
product: F/C=[SiH]\Cl.[H][H]
barrier: 82.6 ± 0.3 kcal/mol

---

reactant: CC(C)SC(C)N
product: CC(C)S.CC=N
barrier: 50.2 ± 0.5 kcal/mol

reactant: CC(C)SC(C)N
product: C=CN.CC(C)S
barrier: 53.7 ± 0.5 kcal/mol

reactant: CC(C)SC(C)N
product: CC(C)[NH2+]C(C)[S-]
barrier: 70.5 ± 0.5 kcal/mol

reactant: CC(C)SC(C)N
product: C=CSC(C)C.N
barrier: 73.9 ± 0.5 kcal/mol

---

reactant: C=C1CNC1=C.N#C/N=C/CCl
product: C=C1NC[C@]12C[C@H](CCl)N=C=N2
barrier: 18.7 ± 2.2 kcal/mol

reactant: C=C1CNC1=C.N#C/N=C/CCl
product: C=C1NC[C@]12C[C@@H](CCl)N=C=N2
barrier: 23.9 ± 2.2 kcal/mol

reactant: C=C1CNC1=C.N#C/N=C/CCl
product: ClC/C=N/C1=NCC2=C(CN2)C1
barrier: 31.5 ± 0.8 kcal/mol